Computed reactions, easiest found (gas phase, no zero-point energy; products apart; closed-shell steps only; from a machine-learned potential)

# C=CC(N)(CC)C(=S)CCl
→ C#C.CC/C(N)=C(\S)CCl: barrier 231 ± 3 kJ/mol, ΔE 136 ± 3 kJ/mol
→ C=CC(N)(CC)/C(S)=C\Cl: barrier 233 ± 3 kJ/mol, ΔE 27 ± 3 kJ/mol
→ C/C=C(\N)CC.S=C=CCl: barrier 272 ± 3 kJ/mol, ΔE 109 ± 3 kJ/mol
→ C=C[C@@]1(CC)N[C@]1(S)CCl: barrier 277 ± 9 kJ/mol, ΔE 47 ± 3 kJ/mol
→ C=C/C(=C/C)C(=S)CCl.N: barrier 313 ± 3 kJ/mol, ΔE 48 ± 3 kJ/mol
→ C=C.CCC(=N)C(=S)CCl: barrier 436 ± 3 kJ/mol, ΔE 71 ± 3 kJ/mol
→ C=CC(=N)C(=S)CCl.CC: barrier 449 ± 3 kJ/mol, ΔE 66 ± 3 kJ/mol


# CN(Br)[C@@]12OO[C@@H]1S2
→ C/[N+](Br)=C1/OOC1[S-]: barrier 32 ± 2 kJ/mol, ΔE 28 ± 2 kJ/mol
→ CN(Br)C(=O)SC=O: barrier 69 ± 9 kJ/mol, ΔE -444 ± 2 kJ/mol
→ CN(Br)C1(C=O)OS1: barrier 108 ± 9 kJ/mol, ΔE -243 ± 2 kJ/mol
→ C/N=C1\OOC1SBr: barrier 119 ± 9 kJ/mol, ΔE -161 ± 2 kJ/mol